Computed reactions, easiest found (gas phase, no zero-point energy; reactants and products apart; closed-shell steps only)

product, reaction energy, barrier (kcal/mol)

From FC1=C2CC12Br.S=C1CP2OC12
F[C@]1([C@@]2(S)CP3O[C@@H]32)C2=C[C@]21Br	-22.8 ± 0.8	19.9 ± 0.8
FC1=C(Br)C[C@]12CC(=S)[C@@H]1OP12	-91.1 ± 0.8	23.2 ± 1.1
C=C=C(F)C(Br)=P12CC(=S)C1O2	-24.3 ± 0.9	30.6 ± 1.0

From C=CC(PC)C(=O)N=C
CP/C=C/CCN=C=O	-17.1 ± 0.6	25.7 ± 0.6
CPC1=CCCNC1=O	-32.2 ± 0.6	56.1 ± 0.6
C=C=CPC.CN=C=O	19.4 ± 0.6	58.1 ± 0.6
C=CC1(PC)O/C1=N/C	29.0 ± 0.6	61.1 ± 0.6

From CC(C)(N)C(C)(O)F
CC(=O)C(C)(C)N.F	10.2 ± 0.6	40.1 ± 0.6
C=C(O)C(C)(C)N.F	19.6 ± 0.6	50.2 ± 0.6
C=C(F)C(C)(C)N.O	24.2 ± 0.6	76.1 ± 0.6
C.CC(C)(N)C(=O)F	4.4 ± 0.6	84.5 ± 0.6
CC(=O)F.CC(C)N	8.0 ± 0.6	86.2 ± 0.6

From C#CC[C@H](C(C)C)[C@H](C)O
C#CC/C(=C\C)C(C)C.O	11.6 ± 0.4	70.8 ± 0.4
C=C1C[C@@H]([C@H](C)O)[C@H](C)C1	-30.8 ± 0.4	80.2 ± 0.4
C.C#CCC(C=O)C(C)C	10.4 ± 0.4	91.8 ± 0.4
C.C#CC/C(=C/O)C(C)C	18.0 ± 0.4	120.1 ± 0.4

From C=CC(P)CC
CC/C=C/CP	-1.6 ± 0.4	50.0 ± 0.4
CC[C@H]1P[C@@H]1C	-6.2 ± 0.4	55.7 ± 0.4
CCC1CCP1	-6.0 ± 0.4	56.1 ± 2.0
C/C=C/P.C=C	25.0 ± 0.4	59.8 ± 0.4
C[C@H]1CC[C@@H]1P	2.2 ± 0.4	99.7 ± 0.4
PC1CCCC1	-14.5 ± 0.4	104.4 ± 0.4

From C=CCC(=C)SN
C=C1CC(C)NS1	-15.7 ± 0.5	57.2 ± 0.5
C=C1CCCS1=N	14.6 ± 0.5	62.9 ± 2.1
C=C1CCCNS1	-14.9 ± 0.5	65.3 ± 0.5
C#C.C=C(C)SN	36.9 ± 0.5	69.6 ± 0.5
C=CCC(C)=S=N	14.6 ± 0.5	76.2 ± 0.5

From COCC(C)/C=C/O
C=C(C)/C=C/O.CO	9.5 ± 0.3	71.7 ± 0.3
CO[C@H]1[C@H](C)[C@@H]1CO	9.8 ± 0.3	75.7 ± 2.0
C#CC(C)COC.O	25.3 ± 0.3	81.6 ± 0.3
C[C@H]1COC[C@H]1CO	-15.1 ± 0.3	102.3 ± 0.4
C[C@H]1COC[C@H](O)C1	-23.6 ± 0.3	110.6 ± 0.3

From C[C@H](Br)[C@H](N)CN=S
C=NS.CC(Br)C=N	7.3 ± 2.1	25.2 ± 2.1
CC(Br)C(=[NH2+])CN[S-]	4.4 ± 2.1	37.6 ± 2.1
C[C@@H](CN=S)[C@@H](N)Br	-2.7 ± 2.1	41.2 ± 2.1
C[C@H](Br)[C@H](N)/C=N/S	-16.0 ± 2.1	52.5 ± 2.1
Br.C=CC(N)CN=S	24.4 ± 2.1	54.1 ± 2.1
Br.C/C=C(\N)CN=S	16.3 ± 2.1	56.3 ± 2.1
NC(CCBr)CN=S	1.4 ± 2.1	69.9 ± 2.1

From CC[C@H]1C(=C=O)[C@@H]1OC
C/C=C/C(C#CO)OC	18.2 ± 0.4	57.4 ± 0.4
CCC(C=C=C=O)OC	-1.1 ± 0.4	61.1 ± 0.4
C=O.CCC1C=C1C=O	28.4 ± 0.4	64.2 ± 0.5
C/C=C/C(C=C=O)OC	-14.1 ± 0.4	65.0 ± 0.4
C/C=C\C(C=C=O)OC	-12.4 ± 0.4	66.6 ± 0.4
CCC(C=O)C(C)=C=O	-33.9 ± 0.4	69.0 ± 0.4

From C#CNN=C.C[C@H]1C[C@@H]1C=O
C=NN=C=C[C@H](O)[C@H]1C[C@@H]1C	-23.7 ± 0.8	20.5 ± 0.8
C=NNC(=C)[C@]1(C)C[C@@H]1C=O	-45.5 ± 0.8	78.4 ± 0.8

From CC#CSCC.OCC1=NCC1
C/C=C(/OCC1=NCC1)SCC	-25.6 ± 0.8	51.1 ± 0.8

From FC#C[C@H]1[C@@H](F)C12C=C2
FC1=C=C[C@@H](F)C2=C[C@H]12	-21.9 ± 0.6	20.8 ± 0.6
FC=C=CC(F)C1=C=C1	-8.8 ± 0.6	33.6 ± 0.6